Calculated start, saddle point and product (gas phase, electronic energies; ±3 kJ/mol)

CC(C)C(N)(O)CC(N)=O → C=C(N)O.CC(C)C(N)=O

24
reactant, positions in Å
C 0.50 0.13 0.08
O 1.58 0.98 0.37
N 0.99 -0.99 -0.72
C -0.60 0.94 -0.64
C -0.03 -0.39 1.43
C -1.12 -1.45 1.26
C 1.10 -0.94 2.29
C -0.12 1.47 -1.97
N -1.00 1.39 -2.99
O 1.00 1.93 -2.13
H 1.74 1.50 -0.44
H 1.59 -0.64 -1.45
H 0.23 -1.50 -1.15
H -0.86 1.80 -0.02
H -1.49 0.34 -0.78
H -0.46 0.48 1.94
H -1.47 -1.77 2.24
H -1.98 -1.09 0.71
H -0.72 -2.33 0.76
H 0.71 -1.28 3.25
H 1.57 -1.79 1.79
H 1.86 -0.19 2.46
H -1.92 1.03 -2.87
H -0.73 1.78 -3.88

24
transition state, 138 kJ/mol above the reactant
C 0.69 0.02 0.10
O 1.55 0.98 0.18
N 0.88 -0.92 -0.88
C -1.02 1.30 -0.55
C 0.09 -0.48 1.40
C -1.00 -1.52 1.22
C 1.24 -1.04 2.25
C -0.35 1.60 -1.73
N -0.78 1.09 -2.93
O 0.81 2.16 -1.74
H 1.35 1.66 -0.74
H 1.33 -0.56 -1.71
H 0.10 -1.52 -1.08
H -0.86 1.95 0.29
H -1.98 0.79 -0.62
H -0.31 0.40 1.91
H -1.43 -1.77 2.19
H -1.80 -1.16 0.58
H -0.59 -2.44 0.81
H 0.86 -1.36 3.22
H 1.69 -1.91 1.76
H 2.01 -0.29 2.41
H -1.77 0.98 -3.05
H -0.29 1.45 -3.73

24
product, 39 kJ/mol relative to the reactant
C 0.45 -0.28 0.57
O 0.84 0.89 0.51
N 0.16 -0.99 -0.54
C -1.52 2.27 -1.51
C 0.32 -0.97 1.92
C -0.43 -2.29 1.89
C 1.72 -1.13 2.51
C -0.59 1.91 -2.41
N -0.79 1.84 -3.78
O 0.66 1.50 -2.10
H 0.77 1.49 -1.13
H 0.23 -0.54 -1.43
H -0.22 -1.91 -0.47
H -1.30 2.24 -0.45
H -2.49 2.60 -1.84
H -0.23 -0.25 2.53
H -0.55 -2.66 2.91
H -1.42 -2.19 1.46
H 0.12 -3.05 1.34
H 1.65 -1.53 3.52
H 2.31 -1.81 1.90
H 2.23 -0.17 2.55
H -1.57 2.39 -4.10
H 0.05 2.05 -4.29

Bond lengths, start to saddle to product (Å; atoms in order): C1-C4 1.54, 2.23, 3.83; O2-H11 0.97, 1.16, 1.74; O10-H11 1.89, 1.24, 0.98


CC(=O)CC(N)(O)CS(C)(=O)=O → C=C(C)O.CS(=O)(=O)CC(N)=O

25
reactant, positions in Å
C 0.38 0.17 0.07
O 1.19 1.02 -0.73
N 1.11 -0.73 0.94
C -0.46 -0.64 -0.92
C -0.57 1.01 0.92
C 0.12 1.91 1.92
C -0.75 2.54 2.97
O 1.32 2.11 1.88
S 0.48 -1.52 -2.16
C -0.66 -2.78 -2.64
O 0.69 -0.68 -3.30
O 1.60 -2.18 -1.54
H 1.72 1.54 -0.11
H 1.70 -1.33 0.38
H 1.70 -0.19 1.56
H -1.13 0.01 -1.47
H -1.03 -1.39 -0.37
H -1.27 0.36 1.47
H -1.17 1.66 0.28
H -1.03 1.77 3.70
H -0.20 3.33 3.48
H -1.67 2.92 2.53
H -1.58 -2.32 -3.00
H -0.85 -3.44 -1.79
H -0.17 -3.33 -3.44

25
transition state, 150 kJ/mol above the reactant
C 0.49 0.35 -0.05
O 0.95 1.43 -0.59
N 1.25 -0.28 0.91
C -0.32 -0.58 -0.94
C -1.22 1.15 0.86
C -0.48 2.02 1.66
C -0.36 1.83 3.14
O 0.25 2.92 1.11
S 0.72 -1.71 -1.86
C -0.47 -2.63 -2.79
O 1.54 -0.98 -2.78
O 1.32 -2.61 -0.92
H 0.67 2.35 0.14
H 1.37 -1.28 0.79
H 2.12 0.20 1.09
H -0.88 0.01 -1.66
H -0.99 -1.21 -0.35
H -1.79 0.37 1.35
H -1.60 1.53 -0.08
H -0.59 0.81 3.41
H 0.64 2.10 3.47
H -1.07 2.49 3.64
H -1.03 -1.96 -3.43
H -1.12 -3.17 -2.10
H 0.10 -3.33 -3.39

25
product, -3 kJ/mol relative to the reactant
C 0.16 0.28 -0.77
O -0.28 1.42 -0.82
N 0.91 -0.21 0.23
C -0.21 -0.70 -1.88
C -1.89 1.65 2.18
C -0.65 1.93 2.58
C -0.18 1.91 4.00
O 0.36 2.27 1.73
S 1.08 -1.82 -2.36
C 0.29 -2.87 -3.53
O 2.11 -1.08 -3.04
O 1.42 -2.62 -1.21
H 0.04 2.24 0.81
H 1.26 -1.15 0.20
H 1.12 0.41 0.99
H -0.50 -0.11 -2.76
H -1.06 -1.30 -1.55
H -2.64 1.39 2.91
H -2.16 1.69 1.14
H -0.99 1.64 4.67
H 0.64 1.19 4.11
H 0.21 2.89 4.28
H -0.05 -2.28 -4.38
H -0.54 -3.39 -3.05
H 1.05 -3.58 -3.85

Changing bonds at start, saddle and product (Å; atoms numbered as listed): C1-C5 1.53, 2.09, 3.85; O2-H13 0.96, 1.20, 1.86; O8-H13 2.11, 1.20, 0.98


COP(OC)OCCO → CC=O.COP(O)OC (loss of acetaldehyde)

20
reactant, positions in Å
C -1.02 -1.46 -0.64
O -0.19 -0.83 0.34
P -0.73 0.56 1.00
O 0.49 0.84 1.99
C 1.86 0.74 1.56
O -0.39 1.49 -0.30
C -0.87 2.84 -0.26
C -0.34 -2.75 -1.02
O 0.93 -2.51 -1.60
H -2.01 -1.65 -0.22
H -1.11 -0.81 -1.51
H 2.45 1.29 2.28
H 2.16 -0.30 1.55
H 1.98 1.17 0.57
H -0.15 3.48 0.24
H -1.83 2.90 0.25
H -0.99 3.16 -1.29
H -0.25 -3.38 -0.13
H -0.93 -3.27 -1.76
H 1.40 -1.92 -1.00

20
transition state, 288 kJ/mol above the reactant
C -1.40 -1.71 -0.73
O -0.20 -0.92 0.98
P -0.56 0.55 1.33
O 0.82 1.21 1.91
C 2.08 0.91 1.32
O -0.50 1.13 -0.26
C -0.69 2.53 -0.41
C -0.40 -2.67 -0.92
O 0.85 -2.26 -0.89
H -2.40 -2.03 -0.49
H -1.20 -0.68 -1.00
H 2.83 1.49 1.84
H 2.31 -0.15 1.42
H 2.08 1.17 0.26
H 0.18 3.08 -0.04
H -1.57 2.87 0.14
H -0.83 2.74 -1.46
H -0.59 -3.73 -0.78
H -1.10 -2.41 -1.96
H 0.78 -1.51 -0.21

20
product, -31 kJ/mol relative to the reactant
C -1.45 -1.84 -1.37
O -0.41 -0.63 1.92
P -0.38 0.97 1.82
O 1.19 1.36 1.88
C 2.16 0.65 1.11
O -0.67 1.05 0.20
C -0.66 2.36 -0.35
C -0.08 -2.38 -1.15
O 0.62 -2.12 -0.19
H -2.16 -2.67 -1.33
H -1.71 -1.09 -0.63
H 3.10 1.18 1.22
H 2.27 -0.37 1.49
H 1.88 0.61 0.06
H 0.36 2.74 -0.44
H -1.23 3.06 0.27
H -1.12 2.31 -1.34
H 0.31 -3.05 -1.92
H -1.52 -1.42 -2.37
H -0.03 -1.11 1.17

Bond lengths, start to saddle to product (Å; atoms in order): C1-O2 1.43, 2.23, 3.66; C8-H19 1.09, 1.28, 2.12; O9-H20 0.96, 1.02, 1.81; C1-H19 2.14, 1.45, 1.09; O2-H20 2.34, 1.65, 0.98